Ring opening: 12 computed examples (gas phase, electronic energies; closed-shell steps only; from a machine-learned potential)

barrier, reaction energy in kJ/mol
- CC1=C(F)C=CCO1 → C=C/C=C(/F)C(C)=O: 97 ± 2, -13 ± 2
- FC1=C(N=C=S)COC1 → C=C(F)/C(C[O-])=N\C#[S+]: 255 ± 9, 231 ± 9
- CC1=NC=NCO1 → C=N/C=N\C(C)=O: 92 ± 2, 41 ± 2
- CC1=C(CO)C(=O)N=C=C1S → C/C(C(=C=O)CO)=C(\S)C#N: 4 ± 3, -81 ± 3
- CC1SCN1N=S → C=[N+](N=S)C(C)[S-]: 185 ± 9, 149 ± 9
- C/N=N\C1=CCN1C → C=CC(/N=N\C)=N/C: 119 ± 2, -75 ± 2
- CC1=NC=C=CC1 → C#C/C=N\C(=C)C: 110 ± 2, -25 ± 2
- C=CC1=C(C)SC1 → C=CC(=C)C(C)=S: 126 ± 2, 10 ± 2
- O=C1CSCC2C=CN12 → O=C1CSC/C=C\C=N\1: 152 ± 3, 42 ± 3
- C=CN1CC=C1N → C=C/N=C(/N)C=C: 143 ± 2, -94 ± 2
- CC1=NC(F)=CCO1 → C=C/C(F)=N\C(C)=O: 95 ± 2, -11 ± 2
- C/C=C/C1=CNC1C → C/C=C(C=N)/C=C/C: 138 ± 2, -59 ± 2